Lowest calculated barriers found (gas phase, electronic energies; products apart; ±0.014 eV)

C=CC(=C=O)/C=C/C
→ C=CC1=CC(C)C1=O: reaction energy -0.07 eV   barrier 1.20 eV
→ C=CC1=C(O)C1C=C: reaction energy 1.69 eV   barrier 2.98 eV
→ C=C[C@H]1C(=C=O)[C@H]1C: reaction energy 0.80 eV   barrier 3.02 eV
→ C#C.CCC=C=C=O: reaction energy 2.43 eV   barrier 3.67 eV